[1,3] shift of a group, calculated (gas phase, no zero-point energy; closed-shell steps only; ±0.6 kcal/mol)

(reaction energy; kcal/mol)
- CNC(C)/N=C/N → C/C=N/C(N)NC: +7
- C=C=C(Br)OCCC → C=C(CCC)C(=O)Br: -45
- C=C1[C@H](P)O[C@]1(O)F → OC1=C(CF)C(P)O1: +12
- C/N=C(/F)C(=O)SC(C)S → C/N=C(/F)C(=S)OC(C)S: +10
- COC1=C(O)C(C)(F)ON1 → C[C@@]1(F)ONC(=O)[C@]1(C)O: -36
- C#CC1(Br)NCC1=C → C#CC1=C(CBr)CN1: -3
- C=CCOC(=S)CSC → C=CCSC(=O)CSC: -13
- CNC(C)N(O)C=C(C)C → CNC(C)/N=C/C(C)(C)O: -39
- C=C1OCC1(S)C(=N)N → N=C(N)C1=C(CS)OC1: +3
- C=CN1C(=S)C1C(=C)CC → C=C(CC)C1N=CCC1=S: -34
- ON1C(=S)C1S → O/N=C1\SC1S: -20
- C=CC1=CNO[C@H]1[C@@H](Br)CN → C=C[C@]1(C=N)O[C@H]1[C@@H](Br)CN: -13
- C/C(O)=C/ON(C)C → CN(C)C(C)(O)C=O: -41
- CC1(C(=S)S)CC1 → CC1=C(S)SCC1: -20
- CC1=C(C=O)CN=C1 → C=C(C=O)C1(C)C=N1: +43